Calculated reactions (gas phase, no zero-point energy; closed-shell steps only)

From C=C[C@](N)(C#N)C[C@H]1CO1
* C=CC(N)(C#N)CC(C)=O, activation energy 62.6 ± 2.1 kcal/mol
* C=CC(N)(C#N)/C=C/CO, activation energy 64.4 ± 0.7 kcal/mol
* C=CC(N)(C#N)CCC=O, activation energy 65.2 ± 2.1 kcal/mol
* C/C=C(/N)C#N.C=C1CO1, activation energy 66.6 ± 0.7 kcal/mol
* C=[C-][C@]([NH3+])(C#N)C[C@H]1CO1, activation energy 67.0 ± 0.7 kcal/mol  ([1,3] hydrogen shift)
* C=CC(N)(C#N)/C=C\CO, activation energy 68.0 ± 0.7 kcal/mol

From COCC(N)(C#N)CC(C)(C)C
* CO/C=C(/C#N)CC(C)(C)C.N, activation energy 76.7 ± 0.8 kcal/mol  (loss of ammonia)

From N#CC(N)([SiH3])CC(=O)O
* N#C[C@]1(N)C[C@@H](O)O[SiH2]1, activation energy 49.7 ± 0.6 kcal/mol
* N=C([SiH3])CC(=O)O.[C-]#[NH+], activation energy 51.8 ± 0.6 kcal/mol
* N=C1OC(=O)CC1(N)[SiH3], activation energy 61.3 ± 0.6 kcal/mol
* N#CC(N)([SiH3])C=C(O)O, activation energy 79.4 ± 0.6 kcal/mol  ([1,3] hydrogen shift)
* CC(N)([SiH3])C#N.O=C=O, activation energy 82.0 ± 0.6 kcal/mol  (loss of carbon dioxide)

From CSCC(N)C#N
* CSCC=N.[C-]#[NH+], activation energy 59.6 ± 0.5 kcal/mol
* CS/C=C\C#N.N, activation energy 69.1 ± 0.5 kcal/mol  (loss of ammonia)
* CS/C=C/C#N.N, activation energy 69.5 ± 0.5 kcal/mol  (loss of ammonia)
* CNC(C#N)CS, activation energy 80.2 ± 0.5 kcal/mol
* CSC(C#N)CN, activation energy 87.3 ± 0.5 kcal/mol
* N=C1CSCC1N, activation energy 95.0 ± 0.5 kcal/mol

From C=CCC(C)(N)C#N
* C=CC.CC(=N)C#N, activation energy 51.0 ± 0.6 kcal/mol  (loss of propene)
* C=CCN=C=C(C)N, activation energy 53.4 ± 0.6 kcal/mol  ([3,3] sigmatropic shift)
* C=C(N)C#N.C=CC, activation energy 60.3 ± 0.6 kcal/mol  (loss of propene)
* C[C@H]1C[C@@](C)(C#N)N1, activation energy 93.8 ± 0.6 kcal/mol

From N#CC(N)(CO)Cc1ccccc1
* C=O.N=C=C(N)Cc1ccccc1, activation energy 55.9 ± 0.9 kcal/mol  (loss of formaldehyde)
* N#C[C@]1(CO)CC2=CC=CC[C@@H]2N1, activation energy 87.2 ± 0.9 kcal/mol
* N#C[C@]1(CO)C[C@@H]2C=CC=C[C@H]2N1, activation energy 91.8 ± 0.9 kcal/mol
* CO.N#CC(=N)Cc1ccccc1, activation energy 107.9 ± 0.9 kcal/mol  (loss of methanol)

From C=CCC(N)(C#N)CC(F)(F)F
* C=CCN=C=C(N)CC(F)(F)F, activation energy 49.4 ± 0.8 kcal/mol  ([3,3] sigmatropic shift)
* C=CC.N#C/C(N)=C\C(F)(F)F, activation energy 57.3 ± 0.9 kcal/mol  (loss of propene)
* N#CC1(CC(F)(F)F)CCCN1, activation energy 94.4 ± 0.8 kcal/mol
* N#C[C@]1(N)CCC[C@@H]1C(F)(F)F, activation energy 103.0 ± 0.8 kcal/mol

From CC(=O)NC(N)(C#N)CC(=O)O
* C/C([O-])=N/C([NH3+])(C#N)CC(=O)O, activation energy 42.6 ± 0.8 kcal/mol  ([1,3] hydrogen shift)
* C[C@]1(O)N[C@@](N)(C#N)C=C(O)O1, activation energy 45.0 ± 0.9 kcal/mol
* C/C(O)=N/C(N)(C#N)CC(=O)O, activation energy 54.7 ± 0.8 kcal/mol
* CC(=O)NC(N)(C#N)C=C=O.O, activation energy 82.0 ± 0.8 kcal/mol  (loss of water)

From COC(=O)C(N)(C#N)CC(=O)O
* CO.N#CC1(N)CC(=O)OC1=O, activation energy 53.8 ± 0.8 kcal/mol  (loss of methanol)
* COC(=O)C(=N)CC(=O)O.[C-]#[NH+], activation energy 59.9 ± 0.8 kcal/mol
* COC(=O)C1(C#N)CC(O)(O)N1, activation energy 61.6 ± 0.8 kcal/mol
* COC(=O)C(N)(C#N)C=C(O)O, activation energy 76.4 ± 0.8 kcal/mol  ([1,3] hydrogen shift)
* COC(=O)C(C)(N)C#N.O=C=O, activation energy 79.9 ± 0.8 kcal/mol  (loss of carbon dioxide)
* CC(=O)O.COC(=O)C(=N)C#N, activation energy 109.8 ± 0.8 kcal/mol  (loss of acetic acid)

From CCC(N)(C#N)CC(C)=O
* C=C1CC(N)(CC)C(=N)O1, activation energy 81.9 ± 0.7 kcal/mol
* C/C=C(/C#N)CC(C)=O.N, activation energy 82.9 ± 0.7 kcal/mol  (loss of ammonia)
* C=C=O.CCC(C)(N)C#N, activation energy 95.3 ± 0.7 kcal/mol  (loss of ketene)

From COCC(N)(C#N)CNC(C)=O
* COCC(C#N)(CN)NC(C)=O, activation energy 67.3 ± 0.8 kcal/mol
* C=C=O.COCC(N)(C#N)CN, activation energy 79.1 ± 0.8 kcal/mol  (loss of ketene)
* C=NC(C)=O.COCC(N)C#N, activation energy 104.8 ± 0.8 kcal/mol

From COCCC(N)(C#N)CCl
* COCCCC(=N)C#N.Cl, activation energy 66.3 ± 0.7 kcal/mol  (loss of hydrogen chloride)
* C=COC.N=C=C(N)CCl, activation energy 70.3 ± 0.7 kcal/mol
* COC/C=C(\C#N)CCl.N, activation energy 76.3 ± 0.7 kcal/mol  (loss of ammonia)
* CO[C@H]1C[C@@](N)(CCl)[C]N1, activation energy 89.0 ± 0.7 kcal/mol
* CCl.COCCC(=N)C#N, activation energy 106.8 ± 0.7 kcal/mol  (loss of chloromethane)
* CCOC.N#CC(=N)CCl, activation energy 111.6 ± 0.7 kcal/mol